Calculated start, saddle point and product (electronic energies, gas phase; from a machine-learned potential, ±1.8 kJ/mol)

CC1CB1C=O → CC1C[BH-]1C#[O+] ([1,2] hydrogen shift)

Reactant (Å):
C -0.31 0.25 1.71
C -0.75 -0.04 0.29
C -0.22 -1.30 -0.42
B 0.20 0.10 -0.90
C 0.98 0.99 -1.90
O 0.42 1.31 -2.94
H -0.86 -0.36 2.42
H -0.46 1.30 1.96
H 0.75 0.03 1.84
H -1.80 0.17 0.09
H 0.50 -1.90 0.12
H -0.91 -1.87 -1.03
H 2.01 1.33 -1.70

Transition state (Å), 27 kJ/mol above it:
C -0.14 0.39 1.57
C -0.80 -0.09 0.30
C -0.25 -1.33 -0.41
B -0.13 0.06 -1.09
C 0.63 0.92 -1.99
O 0.93 1.60 -2.91
H -0.49 -0.18 2.43
H -0.34 1.44 1.74
H 0.95 0.26 1.51
H -1.88 -0.01 0.28
H 0.64 -1.78 0.01
H -0.96 -2.03 -0.83
H 1.41 0.75 -1.07

Product (Å), at -128 kJ/mol:
C -0.22 0.30 1.65
C -0.55 0.04 0.20
C -0.03 -1.16 -0.47
B 0.67 0.25 -0.87
C 0.15 0.80 -2.15
O -0.27 1.22 -3.12
H -0.90 -0.24 2.30
H -0.29 1.36 1.89
H 0.80 -0.02 1.87
H -1.54 0.36 -0.10
H 0.63 -1.81 0.09
H -0.66 -1.67 -1.18
H 1.77 0.58 -0.57

Bond lengths, start to saddle to product (Å; atoms in order): C5–H13 1.11, 1.22, 2.27; B4–H13 2.34, 1.69, 1.19